Computed reactions, easiest found (electronic energies, gas phase; relative to separate molecules; products apart, ions in contact; machine-learned potential)

C=NOC(=C)C1=CC1

| product | barrier (kcal/mol) | reaction energy (kcal/mol) |
|---|---|---|
| C#N.CC(=O)C1=CC1 | 27.4 ± 0.6 | -36.3 ± 0.6 |
| C=NOC1=C2CC2C1 | 65.8 ± 0.6 | 25.7 ± 0.6 |

O=C1CSC(=O)O1

| product | barrier (kcal/mol) | reaction energy (kcal/mol) |
|---|---|---|
| O=C1CS1.O=C=O | 43.1 ± 0.5 | 17.2 ± 0.5 |
| O=C1CO1.O=C=S | 56.3 ± 0.5 | 37.0 ± 0.5 |
| O=c1oc(O)cs1 | 75.4 ± 0.5 | 17.5 ± 0.5 |

CNC1OCO1

| product | barrier (kcal/mol) | reaction energy (kcal/mol) |
|---|---|---|
| C=O.CNC=O | 20.8 ± 0.4 | -11.5 ± 0.4 |

SC1=CNO1.SC=C=C=CS

| product | barrier (kcal/mol) | reaction energy (kcal/mol) |
|---|---|---|
| S=C1ON[C@H]1[C@@H](S)C=C=CS | 18.9 ± 0.8 | -50.7 ± 0.8 |
| S=C1ONC1C(=C=CS)CS | 19.4 ± 2.1 | -50.7 ± 0.8 |
| S=CC(=C=CS)C1(S)CNO1 | 20.9 ± 0.8 | -36.7 ± 0.8 |
| SCC#CC=[SH+].[S-]C1=CNO1 | 29.2 ± 2.1 | 14.8 ± 2.1 |